Lowest calculated barriers found (gas phase, electronic energies; reactants and products apart; closed-shell steps only; machine-learned potential)

# CCC#CC(C)SC
→ C=S.CC=C=CCC: barrier 182 ± 2 kJ/mol, energy change 115 ± 2 kJ/mol

* * *

# CO/N=C1\PC(C)N1SC
→ CO/N=C1\[P-]C(C)[NH+]1SC: barrier 245 ± 3 kJ/mol, energy change 132 ± 3 kJ/mol
→ C=S.CO/N=C1/NC(C)P1: barrier 272 ± 3 kJ/mol, energy change 90 ± 3 kJ/mol

* * *

# CCOOC(C)(NS)ON
→ C/C(=N\S)ON.CCOO: barrier 181 ± 3 kJ/mol, energy change 59 ± 3 kJ/mol

* * *

# CCC(O)CC(N)=C=CCl
→ C=C(N)/C=C/Cl.CCC=O: barrier 122 ± 3 kJ/mol, energy change -3 ± 3 kJ/mol
→ CCC(O)CC(=N)/C=C/Cl: barrier 201 ± 3 kJ/mol, energy change -76 ± 3 kJ/mol
→ CCC1CC(N)=C(CCl)O1: barrier 239 ± 3 kJ/mol, energy change -98 ± 3 kJ/mol
→ CC/C=C/C(N)=C=CCl.O: barrier 288 ± 3 kJ/mol, energy change 51 ± 3 kJ/mol

* * *

# C=C(S)C(=N)C(C)(C)C
→ C=C([S-])C(=[NH2+])C(C)(C)C: barrier 58 ± 3 kJ/mol, energy change 35 ± 3 kJ/mol
→ CC(C)(C)C1=C(S)CN1: barrier 208 ± 3 kJ/mol, energy change 56 ± 3 kJ/mol
→ C=C1SC1(N)C(C)(C)C: barrier 218 ± 3 kJ/mol, energy change 14 ± 3 kJ/mol
→ CC(=S)C(=N)C(C)(C)C: barrier 232 ± 3 kJ/mol, energy change -15 ± 3 kJ/mol
→ C=C1SC1=N.CC(C)C: barrier 326 ± 3 kJ/mol, energy change 137 ± 3 kJ/mol
→ C#CC(=N)C(C)(C)C.S: barrier 331 ± 9 kJ/mol, energy change 131 ± 3 kJ/mol

* * *

# CCC(C)(C#CCl)CN
→ C=N.CCC(C)=C=CCl: barrier 200 ± 3 kJ/mol, energy change 64 ± 3 kJ/mol
→ C=C.CC(=C=CCl)CN: barrier 241 ± 3 kJ/mol, energy change 86 ± 3 kJ/mol
→ CCC(Cl)=C=C(C)CN: barrier 331 ± 9 kJ/mol, energy change -39 ± 3 kJ/mol
→ C=N.CCC(C)C#CCl: barrier 431 ± 3 kJ/mol, energy change 96 ± 3 kJ/mol

* * *

# O=NC#CC#CC1=COC1=O
→ O=C=C(C#CC#CN=O)C=O: barrier 9 ± 3 kJ/mol, energy change -56 ± 3 kJ/mol

* * *

# CC1=C(C#CCF)N=NC1Br
→ CC1(Br)C=NN=C1C#CCF: barrier 110 ± 3 kJ/mol, energy change -7 ± 3 kJ/mol
→ CC1C(Br)=NN=C1C#CCF: barrier 124 ± 3 kJ/mol, energy change -16 ± 3 kJ/mol
→ Cc1c(C#CCF)n[nH]c1Br: barrier 131 ± 3 kJ/mol, energy change -105 ± 3 kJ/mol
→ C[C@H]1C(=C=C=CF)N=N[C@@H]1Br: barrier 318 ± 3 kJ/mol, energy change 53 ± 3 kJ/mol

* * *

# NC(O)(F)OC#CCl
→ NC(=O)F.O=C=CCl: barrier 59 ± 2 kJ/mol, energy change -149 ± 2 kJ/mol
→ N=C(O)F.O=C=CCl: barrier 88 ± 2 kJ/mol, energy change -72 ± 2 kJ/mol
→ NC(=O)F.OC#CCl: barrier 110 ± 2 kJ/mol, energy change -16 ± 2 kJ/mol
→ F.NC(=O)OC#CCl: barrier 119 ± 2 kJ/mol, energy change -22 ± 2 kJ/mol

* * *

# C=C/N=C1\CC=CN1C
→ C=C[N-]C1=CCC=[N+]1C: barrier 225 ± 3 kJ/mol, energy change 141 ± 3 kJ/mol
→ C=CN1[C@H]2C=CN(C)[C@H]21: barrier 248 ± 3 kJ/mol, energy change 134 ± 3 kJ/mol

* * *

# CC1OC=CO1.NC1=CCC=C1
→ C[C@@H]1O[C@H]2[C@@H](O1)[C@H]1C[C@@H]2C=C1N: barrier 86 ± 4 kJ/mol, energy change -156 ± 4 kJ/mol
→ NC1=CC(CC2OC=CO2)CC1: barrier 231 ± 4 kJ/mol, energy change -82 ± 4 kJ/mol

* * *

# C=CC(=N)C1=C(O)C1
→ C=C/C(N)=C1\CC1=O: barrier 125 ± 2 kJ/mol, energy change -60 ± 2 kJ/mol
→ C=CC(=N)C(C)=C=O: barrier 232 ± 2 kJ/mol, energy change -175 ± 2 kJ/mol